Easiest calculated reactions found for NC(=O)CC(=O)F, by partner (gas phase, electronic energies; relative to separate molecules; products apart, ions in contact; closed-shell steps only; ±0.6 kcal/mol)

barrier and reaction energy in kcal/mol
methyl vinyl ether → COC(F)CC(=O)CC(N)=O   34.6   -17.4
hydrogen sulfide → N.O=C(F)CC(=O)S   44.3   +10.9
ammonia → F.NC(=O)CC(N)=O   19.8   -9.2
N,N-dimethylvinylamine → CC(NC(=O)CC(=O)F)N(C)C   35.9   -15.5
hydrogen cyanide → N=CO/C(N)=C\C(=O)F   39.7   +10.9
hydrogen fluoride → NC(O)(F)CC(=O)F   33.3   +0.5
furan → NC(=O)C[C@@]1(F)O[C@H]2C=C[C@@H]1O2   33.2   +12.1
silane → C=C(N)O[SiH3].O=CF   35.4   +0.6
methylamine → CNC(=O)CC(N)=O.F   8.5   -15.1
hydrogen bromide → F.NC(=O)CC#[O+].[Br-]   22.7   +21.6
1-methoxybutadiene → CO/C=C/C(C)NC(=O)CC(=O)F   62.4   -14.7
water → F.NC(=O)CC(=O)O   29.1   -7.0
dimethylamine → CN(C)C(=O)CC(N)=O.F   5.7   -14.2
formic acid → NC(=O)CC(O)(F)OC=O   15.4   -3.1
imidazole → N/C(=C/C(=O)F)OC1CN=CN1   44.3   +20.8
hydrogen chloride → F.NC(=O)CC(=O)Cl   32.8   +5.5